Computed reactions, easiest found (gas phase, no zero-point energy; products apart; closed-shell steps only; machine-learned potential, ±0.8 kcal/mol)

Reactant: CC(C)C(N)C(=O)NCC(=O)O
Product: C=CC.N/C=C(/O)NCC(=O)O
Reaction energy: 51.1 kcal/mol
Barrier: 71.0 kcal/mol

Reactant: CC(C)C(N)C(=O)NCC(=O)O
Product: CC(C)CN.O=C=NCC(=O)O
Reaction energy: 22.0 kcal/mol
Barrier: 107.2 kcal/mol